Calculated barriers (gas phase, no zero-point energy; relative to separate molecules; closed-shell steps only; from a machine-learned potential)

From FC1=C(P)NCN1

| product | barrier (kcal/mol) | kind |
|---|---|---|
| C=[NH+][C-](F)C(=N)P | 38 ± 1 | ring opening |
| FC1=C([PH-])[NH2+]CN1 | 53 ± 1 | [1,3] hydrogen shift |
| FC1=C(P)[NH2+]C[N-]1 | 55 ± 1 | hydrogen shift |

From C=CC(/C=C/C)(CC)NCC

| product | barrier (kcal/mol) | kind |
|---|---|---|
| C=C[C@@H]1[C@@H](C)[C@@]1(CC)NCC | 65 ± 1 |  |

From C/N=C1\CNC1=S

| product | barrier (kcal/mol) | kind |
|---|---|---|
| C/N=C1\CN=C1S | 47 ± 1 | [1,3] hydrogen shift |

From NC1NCSCCO1

| product | barrier (kcal/mol) | kind |
|---|---|---|
| N=CNCSCCO | 40 ± 1 |  |
| N/C=N/CSCCO | 41 ± 1 |  |
| N/C=N\CSCCO | 43 ± 1 |  |
| C=NC(N)OCCS | 49 ± 1 |  |
| N=COCCSCN | 61 ± 1 |  |
| C=CSCNC(N)O | 68 ± 1 |  |

From C[SiH2]C1C/C1=C\C=O

| product | barrier (kcal/mol) | kind |
|---|---|---|
| C[SiH2]/C=C1\C=COC1 | 34 ± 1 | [1,5] shift of a group |
| C[SiH2]/C=C(/C)C=C=O | 46 ± 2 |  |
| C[SiH2]C1C=C1/C=C\O | 46 ± 1 | [1,5] hydrogen shift |
| C[Si@@H]1[C@H]2C[C@]21/C=C\O | 56 ± 1 |  |
| C[Si@@H]1[C@@H]2C[C@@]21/C=C\O | 56 ± 1 |  |
| C[SiH2]O/C=C\C1=CC1 | 59 ± 1 | [1,5] shift of a group |

From C=C1CS[Si]1(Br)CCC

| product | barrier (kcal/mol) | kind |
|---|---|---|
| C=C=C.CCC[Si](=S)Br | 49 ± 1 | retro-[2+2] cycloaddition |
| C=C(CS)/[Si](Br)=C/CC | 73 ± 1 |  |
| Br.C=C1CS/[Si]1=C\CC | 74 ± 1 | loss of hydrogen bromide |
| C=CCS/[Si](Br)=C/CC | 84 ± 1 |  |
| C=C(C=S)[SiH](Br)CCC | 86 ± 1 |  |
| CCC[Si]1(Br)SC=C1C | 87 ± 1 | [1,3] hydrogen shift |

From CO/C(F)=C(/C)C(O)(S)CS

| product | barrier (kcal/mol) | kind |
|---|---|---|
| CO/C(F)=C(/C)C(=S)CS.O | 40 ± 1 | loss of water |
| CO/C(F)=C(/C)C(=O)CS.S | 41 ± 1 | loss of hydrogen sulfide |
| C=S.COC(F)/C(C)=C(/O)S | 48 ± 1 |  |

From CCC(C)ON[SiH3]

| product | barrier (kcal/mol) | kind |
|---|---|---|
| CCC(C)O[SiH2]N | 46 ± 1 |  |
| CCC(C)O.N=[SiH2] | 64 ± 1 |  |
| C=CCC.ON[SiH3] | 65 ± 1 |  |
| CC1CC[SiH2]NO1.[H][H] | 79 ± 1 | loss of hydrogen |

From CS/C(C)=C\C=N

| product | barrier (kcal/mol) | kind |
|---|---|---|
| CSC1(C)C=CN1 | 51 ± 1 | ring closure (ring of 4) |
| CN/C=C\C(C)=S | 63 ± 1 | [1,5] shift of a group |
| CSC(C)=C=CN | 67 ± 1 | [1,3] hydrogen shift |
| C.CC(=S)C=C=N | 76 ± 1 | loss of methane |
| CC(=S)C(C)C=N | 78 ± 2 | [1,3] shift of a group |
| C=C(/C=C/N)SC | 78 ± 1 | [1,5] hydrogen shift |
| C=C=CC=N.CS | 86 ± 1 | loss of methanethiol |

From C1O[C@@H]2SC[C@H]12.C=C(Cl)/C=C/C

| product | barrier (kcal/mol) | kind |
|---|---|---|
| CC/C=C(/Cl)C[C@@H]1O[C@@H]2SC[C@H]12 | 54 ± 2 | addition |
| CC/C=C(/Cl)C[C@@]12CO[C@@H]1SC2 | 54 ± 1 | addition |

From C1=NC[C@@H]2O[C@H]12.NC(N)C(=O)S

| product | barrier (kcal/mol) | kind |
|---|---|---|
| N[C@@H](N[C@@H]1NC[C@@H]2O[C@H]12)C(=O)S | 37 ± 1 | addition |

From C=NC1(C)ON1C

| product | barrier (kcal/mol) | kind |
|---|---|---|
| C=NO/C(C)=N\C | 34 ± 1 |  |
| C=N/C(C)=[N+](/C)[O-] | 37 ± 1 | ring opening |
| C=NC(C)(O)N=C | 47 ± 1 |  |
| CC1=NCN(C)O1 | 49 ± 1 | [1,3] shift of a group |
| C=NC(=C)N(C)O | 61 ± 1 |  |